Computed reactions and barriers (gas phase, electronic energies; ±2 kcal/mol)

O=NC1=C2CC[CH:1]2[O:2]1>>O=NC(C1=[CH:1]CC1)=[O:2]
broken C1–O2
activation energy 20.8 kcal/mol   energy change -42.9 kcal/mol

N(C1=[C:2]2C(O1)[CH2:4][CH2:3]2)=[O:1]>>N1=C2O[C@@H]3[C@@:2]2([CH2:3][O:1]1)[CH2:4]3
broken C3–C4; formed O1–C3, C2–C4
activation energy 37.0 kcal/mol   energy change -21.5 kcal/mol

C1C2OC(N=[O:1])=C2[CH2:2]1>>C1C2O/C(=N/[OH:1])C2=[CH:2]1
broken C2–H3; formed O1–H3
activation energy 37.8 kcal/mol   energy change -7.9 kcal/mol